Cycloaddition, calculated (gas phase, electronic energies; relative to separate molecules)

(barrier, reaction energy; kcal/mol)
- C=CCc1ccccc1.O=[O+][O-] → C=CC[C@]12C=CC=C[C@H]1OOO2: 10.7 ± 0.5, -24.3 ± 0.5
- FC(F)c1ccccc1.O=[O+][O-] → FC(F)[C@]12C=CC=C[C@H]1OOO2: 12.7 ± 0.8, -23.0 ± 0.9
- FC(F)c1ccccc1.O=[O+][O-] → FC(F)C1=C[C@H]2OOO[C@H]2C=C1: 13.4 ± 0.9, -22.0 ± 0.9
- N#Cc1ccccc1.O=[O+][O-] → N#CC1=C[C@H]2OOO[C@H]2C=C1: 14.4 ± 0.8, -19.6 ± 0.8
- Brc1ccccc1.O=[O+][O-] → Br[C@]12C=CC=C[C@H]1OOO2: 15.3 ± 0.7, -24.6 ± 0.7
- C#[N+][O-].OB(O)c1ccccc1 → OB(O)[C@]12C=CC=C[C@H]1ON=C2: 18.5 ± 0.9, -12.1 ± 0.9
- C#[N+][O-].Clc1ccccc1 → ClC1=CC=C[C@H]2ON=C[C@@H]12: 20.2 ± 0.8, -11.9 ± 0.7
- C#[N+][O-].CCc1ccccc1 → CCC1=CC=C[C@H]2C=NO[C@@H]12: 20.8 ± 0.8, -12.5 ± 0.8
- C#[N+][O-].CSc1ccccc1 → CSC1=C[C@H]2C=NO[C@H]2C=C1: 22.4 ± 0.8, -11.2 ± 0.8
- C=[N+](C)[O-].COC(=O)c1ccccc1 → COC(=O)C1=CC=C[C@H]2CN(C)O[C@@H]12: 26.8 ± 1.0, 2.4 ± 1.0